Computed reactions, easiest found (gas phase, no zero-point energy; products apart; closed-shell steps only; from a machine-learned potential)

reactant: C#CO/C(=N\BC)C(O)F
product: CB1C[C]OC(C(O)F)=N1
barrier: 24.6 ± 0.7 kcal/mol
reaction energy: 3.2 ± 0.7 kcal/mol

reactant: C#CO/C(=N\BC)C(O)F
product: CB1C=COC(C(O)F)=N1
barrier: 38.2 ± 0.7 kcal/mol
reaction energy: -62.4 ± 0.7 kcal/mol

reactant: C#CO/C(=N\BC)C(O)F
product: C#CO/C(C=O)=N\BC.F
barrier: 50.4 ± 0.7 kcal/mol
reaction energy: 12.1 ± 0.7 kcal/mol

* * *

reactant: CS(=O)CC(O)=S
product: CS(=O)CC(=O)S
barrier: 27.0 ± 0.5 kcal/mol
reaction energy: -0.8 ± 0.5 kcal/mol

reactant: CS(=O)CC(O)=S
product: C[S+](O)CC([O-])=S
barrier: 27.0 ± 0.5 kcal/mol
reaction energy: 15.6 ± 0.5 kcal/mol

reactant: CS(=O)CC(O)=S
product: O=C=S.[CH2-][S+](C)O
barrier: 33.4 ± 0.5 kcal/mol
reaction energy: 19.5 ± 0.5 kcal/mol

reactant: CS(=O)CC(O)=S
product: C[S+](O)/C=C(\O)[S-]
barrier: 47.3 ± 0.5 kcal/mol
reaction energy: 17.9 ± 0.5 kcal/mol

reactant: CS(=O)CC(O)=S
product: [CH2-][S+](O)CC(O)=S
barrier: 54.4 ± 0.5 kcal/mol
reaction energy: 30.9 ± 0.5 kcal/mol

* * *

reactant: FC(F)(F)c1ccc(CC(=S)CCl)cc1
product: FC(F)(F)c1ccc(/C=C(/S)CCl)cc1
barrier: 56.6 ± 1.1 kcal/mol
reaction energy: 0.8 ± 1.1 kcal/mol

reactant: FC(F)(F)c1ccc(CC(=S)CCl)cc1
product: FC(F)(F)C1=CC/C(=C\C(=S)CCl)C=C1
barrier: 88.7 ± 1.1 kcal/mol
reaction energy: 24.0 ± 1.1 kcal/mol

* * *

reactant: CNNC(Cl)(C=O)SCN
product: CN/N=C(\C=O)SCN.Cl
barrier: 22.6 ± 0.7 kcal/mol
reaction energy: 2.9 ± 0.7 kcal/mol

reactant: CNNC(Cl)(C=O)SCN
product: CNN[C@@]1(Cl)SCN[C@@H]1O
barrier: 31.0 ± 0.7 kcal/mol
reaction energy: -11.8 ± 0.7 kcal/mol

reactant: CNNC(Cl)(C=O)SCN
product: CNNC(=C=O)SCN.Cl
barrier: 37.3 ± 0.7 kcal/mol
reaction energy: 21.5 ± 0.7 kcal/mol

reactant: CNNC(Cl)(C=O)SCN
product: CN/N=C(/Cl)C=O.NCS
barrier: 50.8 ± 2.1 kcal/mol
reaction energy: 8.2 ± 0.7 kcal/mol

* * *

reactant: CCC1=CNCSS1
product: C=N/C=C(/CC)SS
barrier: 44.1 ± 0.6 kcal/mol
reaction energy: 17.7 ± 0.6 kcal/mol

reactant: CCC1=CNCSS1
product: CCC(=S)/C=[NH+]\C[S-]
barrier: 46.0 ± 2.1 kcal/mol
reaction energy: 44.4 ± 2.1 kcal/mol

reactant: CCC1=CNCSS1
product: C=S.CCC(=S)C=N
barrier: 46.2 ± 0.6 kcal/mol
reaction energy: 40.8 ± 0.6 kcal/mol

reactant: CCC1=CNCSS1
product: CC/C(S)=C/NC=S
barrier: 54.4 ± 2.1 kcal/mol
reaction energy: 4.0 ± 0.6 kcal/mol

reactant: CCC1=CNCSS1
product: CCC(=S)CNC=S
barrier: 69.6 ± 0.6 kcal/mol
reaction energy: 5.2 ± 0.6 kcal/mol

* * *

reactant: C[C@@H]1[C@H]2C[C@H]2O[C@@H]1CF
product: CC1=CO[C@H](CF)[C@@H]1C
barrier: 68.6 ± 0.7 kcal/mol
reaction energy: -12.7 ± 0.6 kcal/mol

reactant: C[C@@H]1[C@H]2C[C@H]2O[C@@H]1CF
product: CC1=C[C@@H](C)O[C@@H]1CF
barrier: 70.7 ± 0.6 kcal/mol
reaction energy: -14.1 ± 0.6 kcal/mol

* * *

reactant: CC#CN(N)/C(O)=C/C
product: CC1=[C-][N+](N)=C(O)C1C
barrier: 34.0 ± 0.6 kcal/mol
reaction energy: 1.1 ± 0.6 kcal/mol

reactant: CC#CN(N)/C(O)=C/C
product: CC=C=NN.CC=C=O
barrier: 40.6 ± 0.6 kcal/mol
reaction energy: 6.0 ± 0.6 kcal/mol

reactant: CC#CN(N)/C(O)=C/C
product: CC#CNN.CC=C=O
barrier: 45.0 ± 0.7 kcal/mol
reaction energy: 19.6 ± 0.6 kcal/mol

reactant: CC#CN(N)/C(O)=C/C
product: CC#CO.CC=C=NN
barrier: 71.1 ± 0.6 kcal/mol
reaction energy: 35.0 ± 0.6 kcal/mol

* * *

reactant: CP(C)C(=S)CC(F)F
product: CP(C)C(=S)/C=C/F.F
barrier: 64.9 ± 0.6 kcal/mol
reaction energy: 20.4 ± 0.6 kcal/mol

reactant: CP(C)C(=S)CC(F)F
product: CP(C)C(=S)/C=C\F.F
barrier: 69.1 ± 0.6 kcal/mol
reaction energy: 22.1 ± 0.6 kcal/mol

reactant: CP(C)C(=S)CC(F)F
product: C=PC.FC(F)CC=S
barrier: 72.3 ± 2.1 kcal/mol
reaction energy: 36.2 ± 0.6 kcal/mol